[1,6] hydrogen shift, calculated (gas phase, electronic energies; closed-shell steps only; from a machine-learned potential)

(barrier, reaction energy; kcal/mol)
C/[NH+]=C(/N)C(C)S/C([O-])=C1/C=NO1 | CNC(=N)C(C)S/C(O)=C1/C=NO1 | 0.6 ± 0.9 | -11.8 ± 0.9
CC#CCC(=N)[O-] | [CH2-]C#CCC(N)=O | 29.3 ± 0.5 | 12.7 ± 0.5
C#CC(=C=NO)NC | C=C=C(C#[N+][O-])NC | 53.0 ± 0.6 | -9.5 ± 0.6
CC(C)=C1N=C=CP1 | C=C(C)C1=N[C]CP1 | 61.6 ± 2.1 | 1.2 ± 2.1